Addition, calculated reaction energy (gas phase, no zero-point energy; relative to separate molecules; closed-shell steps only; ±3 kJ/mol)

reaction energy in kJ/mol
N=C=NCCN.O=CO>>NCC/N=C(/N)C(=O)O  -92
BO.N=C=NCc1ccco1>>N=C=NCC1(BO)C=CCO1  -51
C1=CCC=C1.O=C1C=C(Cl)C(=O)N1>>O=C1C=C(Cl)C(OC2CC=CC2)=N1  22
CS.N=C=NCC(F)(F)F>>CS/C(N)=N\CC(F)(F)F  -103
CC1=CC(=O)NC1=O.NN>>C[C@H]1C(=O)NC(=O)[C@@H]1NN  -89
CN.O=C1C=C(C2CC2)C(=O)N1>>CNC1(C2CC2)CC(=O)NC1=O  -71
C/C(N)=C(/O)P.PCC1C=NO1>>CC(=N)[C@](O)(P)N1C[C@@H](CP)O1  -65
C#N.C=C(C)C1=CC(=O)NC1=O>>C=C(C)C1=CC(=O)N=C1OC=N  71
CSSC=N.NNC1C=CC1>>CSSCN[C@H]1C=C[C@@H]1NN  -35
O=CC1=CC(=O)NC1=O.O=CO>>O=COC(O)C1=CC(=O)NC1=O  -51
COC(=O)C1=CC(=O)NC1=O.CS>>COC(=O)C1=CC(=O)NC1(O)SC  -22
C=CC(=C)C.N=C=NCBr>>C=CC(C)(C)C(=N)/N=C\Br  -84
C=COC.COC(=O)CN=C=N>>COC(=O)CN(C#N)C(C)OC  -104
C#N.N=C=NCCCl>>N=CN=C=NCCCl  -29
N=C=NCCO.P>>N/C(P)=N/CCO  -92